Loss of acetylene, calculated (gas phase, no zero-point energy; products apart; closed-shell steps only; machine-learned potential, ±3 kJ/mol)

(reaction energy, barrier; kJ/mol)
C=CN(C)C#CC(C)Br | C#C.CN=C=CC(C)Br | 101 | 270
C#CC(C#CC)(CC)NCC | C#C.CC#C/C(CC)=N/CC | 71 | 270
C=CC(C)/N=C/C(C)=O | C#C.C/C=N/CC(C)=O | 164 | 286
C=CC(C)(CC)/C(F)=C/N | C#C.CC/C(C)=C(\F)CN | 171 | 311
C=CN1OCNC=C1C | C#C.CC1=NOCNC1 | 131 | 317
C=CC(O)(CN)C(=O)F | C#C.NC/C(O)=C(/O)F | 258 | 339